Computed activation energies (electronic energies, gas phase; relative to separate molecules; closed-shell steps only; from a machine-learned potential, ±0.6 kcal/mol)

O.O=C(O)CF

| product | barrier (kcal/mol) |
|---|---|
| OC(O)(O)CF | 40.4 |


C#N.CN(C)CF

| product | barrier (kcal/mol) |
|---|---|
| CN(C)C.N#CF | 62.0 |
| CN(CF)CC=N | 92.7 |
| CN(C)C(F)C=N | 94.5 |


C#N.O=[N+]([O-])CF

| product | barrier (kcal/mol) |
|---|---|
| O=NO/C=N\CF | 67.1 |
| C#[N+]CF.O=N[O-] | 71.0 |


C=CO[C@H]1[C@H](F)C[C@@H]1N

| product | barrier (kcal/mol) |
|---|---|
| CC=O.NC1=CC(F)C1 | 56.3 |
| CC=O.NC1C=C(F)C1 | 58.4 |
| C=COC1=CCC1F.N | 69.2 |
| C=CO[C@@H]1C=C[C@H]1F.N | 69.4 |
| C=COC1=CCC1N.F | 70.8 |
| F[C@@H]1C[C@@H]2NCCO[C@@H]12 | 79.7 |


C#CCF.CNC

| product | barrier (kcal/mol) |
|---|---|
| C=C=CN(C)C.F | 16.6 |
| [CH-]=C(CF)[NH+](C)C | 26.0 |


C=NC1(Cl)CCCC1=O

| product | barrier (kcal/mol) |
|---|---|
| C=NC1=CCCC1=O.Cl | 37.7 |
| C=NC1(Cl)CCC=C1O | 78.3 |
| C=CCC(Cl)(C=O)N=C | 89.9 |